Computed reactant, transition state and product (electronic energies, gas phase; ±0.8 kcal/mol)

C/C=C/[C@@]1(N)CCC[C@H](Cl)S1 → C/C=C/C(=N)CCCC(S)Cl

Reactant (Å):
C 3.578 1.139 -1.258
C 2.365 0.494 -0.670
C 1.133 0.672 -1.141
C -0.130 0.061 -0.603
N -0.745 -0.701 -1.672
C 0.077 -0.839 0.605
C -1.207 -1.512 1.096
C -2.434 -0.586 1.139
C -2.034 0.857 1.360
Cl -3.480 1.875 1.615
S -1.132 1.553 -0.050
H 3.317 1.752 -2.119
H 4.075 1.775 -0.525
H 4.303 0.390 -1.575
H 2.524 -0.146 0.190
H 0.988 1.321 -2.002
H -0.798 -0.139 -2.513
H -1.694 -0.955 -1.437
H 0.798 -1.610 0.329
H 0.519 -0.244 1.406
H -1.433 -2.372 0.464
H -1.018 -1.907 2.094
H -3.104 -0.890 1.942
H -3.010 -0.631 0.214
H -1.445 0.968 2.266

Transition state (Å), 35 kcal/mol above it:
C 3.859 0.653 -1.340
C 2.567 0.194 -0.762
C 1.396 0.250 -1.411
C 0.135 -0.173 -0.839
N -0.900 -0.213 -1.626
C 0.039 -0.665 0.566
C -1.271 -1.308 1.024
C -2.542 -0.447 1.139
C -2.289 1.007 1.525
Cl -3.864 1.619 2.259
S -1.715 2.022 0.182
H 3.726 1.075 -2.333
H 4.312 1.407 -0.696
H 4.563 -0.178 -1.401
H 2.594 -0.199 0.247
H 1.360 0.654 -2.416
H -0.831 0.201 -2.543
H -1.819 -0.145 -1.191
H 0.829 -1.415 0.679
H 0.306 0.174 1.207
H -1.483 -2.177 0.396
H -1.053 -1.706 2.015
H -3.180 -0.924 1.884
H -3.122 -0.437 0.212
H -1.604 1.056 2.373

Product (Å), at +7 kcal/mol:
C 3.404 1.395 -1.651
C 2.326 0.614 -0.976
C 1.264 0.099 -1.606
C 0.180 -0.664 -0.970
N -0.814 -1.126 -1.636
C 0.256 -0.929 0.513
C -1.012 -1.508 1.128
C -2.288 -0.665 1.070
C -2.267 0.630 1.870
Cl -3.972 1.139 2.186
S -1.327 1.982 1.138
H 3.212 1.495 -2.718
H 3.482 2.394 -1.219
H 4.373 0.914 -1.517
H 2.426 0.475 0.094
H 1.166 0.242 -2.678
H -0.712 -0.890 -2.622
H -1.783 1.802 -0.108
H 1.077 -1.635 0.674
H 0.545 -0.008 1.018
H -1.241 -2.448 0.627
H -0.800 -1.750 2.173
H -3.096 -1.270 1.480
H -2.550 -0.445 0.036
H -1.833 0.481 2.856

Bond lengths, start to saddle to product (Å; atoms in order): C4–S11 1.88, 3.05, 3.70; N5–H18 1.01, 1.02, 3.44; S11–H18 2.92, 2.57, 1.34